Computed reactions, easiest found (electronic energies, gas phase; reactants and products apart; closed-shell steps only; from a machine-learned potential)

O=C1N=CN2CC12

| product | barrier (kcal/mol) | reaction energy (kcal/mol) | kind |
|---|---|---|---|
| C=C/N=C\N=C=O | 41.5 ± 0.5 | -11.8 ± 0.5 |  |
| C1=NCC2OC2=N1 | 44.5 ± 0.5 | +38.6 ± 0.5 | [1,5] shift of a group |
| C=NC(=O)C1C=N1 | 88.9 ± 0.6 | +27.4 ± 0.5 |  |


C=NC(O)C(=C)C

| product | barrier (kcal/mol) | reaction energy (kcal/mol) | kind |
|---|---|---|---|
| C#N.CC(C)=CO | 42.9 ± 0.5 | +1.2 ± 0.5 | loss of hydrogen cyanide |
| C[C@@]12CCN1[C@H]2O | 56.4 ± 2.1 | +14.9 ± 0.5 |  |
| C=C1CCNC1O | 62.5 ± 0.5 | -13.5 ± 0.5 |  |
| C/N=C/O.C=C=C | 63.1 ± 0.5 | +25.8 ± 0.5 |  |
| C/N=C\O.C=C=C | 66.0 ± 0.5 | +29.3 ± 0.5 |  |


C=C(C)[C@@](N)(S)[C@](C)(F)Cl

| product | barrier (kcal/mol) | reaction energy (kcal/mol) | kind |
|---|---|---|---|
| C=C(C)[C@@]([NH3+])([S-])[C@](C)(F)Cl | 30.2 ± 0.7 | +15.9 ± 0.7 | [1,3] hydrogen shift |


C=CSN=N.OCNOCF

| product | barrier (kcal/mol) | reaction energy (kcal/mol) | kind |
|---|---|---|---|
| N=NSCCN(CO)OCF | 50.6 ± 0.8 | -19.6 ± 0.8 | addition |
| CC(OCNOCF)SN=N | 54.7 ± 0.8 | -15.5 ± 0.8 | addition |


COC(Cl)C(=O)CSC

| product | barrier (kcal/mol) | reaction energy (kcal/mol) | kind |
|---|---|---|---|
| C=C(O)C(Cl)OC.C=S | 51.3 ± 0.6 | +33.8 ± 0.7 |  |
| C=O.CSC/C(O)=C\Cl | 63.7 ± 0.6 | +23.4 ± 0.6 | loss of formaldehyde |
| COC(Cl)/C(O)=C/SC | 73.7 ± 0.6 | +6.9 ± 0.6 | [1,3] hydrogen shift |
| CCl.CSCC(=O)C=O | 81.0 ± 0.6 | +7.2 ± 0.7 | loss of chloromethane |
| COC(Cl)C1(O)CSC1 | 88.4 ± 0.7 | +2.9 ± 0.6 |  |


C/C(N)=C/C(C)(S)CS

| product | barrier (kcal/mol) | reaction energy (kcal/mol) | kind |
|---|---|---|---|
| CC(=N)CC(C)(S)CS | 29.0 ± 0.6 | -3.4 ± 0.6 |  |
| CC(=N)/C=C(/C)CS.S | 30.6 ± 0.7 | +15.6 ± 0.6 | loss of hydrogen sulfide |
| C[C@@H](N)[C@H]1SC[C@]1(C)S | 68.1 ± 0.6 | +1.6 ± 0.6 |  |


Nc1ccc(C2C[O+]2[B-](F)(F)F)cc1

| product | barrier (kcal/mol) | reaction energy (kcal/mol) | kind |
|---|---|---|---|
| Nc1ccc(C(CF)OB(F)F)cc1 | 39.3 ± 1.0 | -8.0 ± 1.0 |  |
| NC1=CC/C(=C\C=[O+]/[B-](F)(F)F)C=C1 | 55.3 ± 1.0 | +5.1 ± 1.0 |  |
| NC1=C=CC(C2C[O+]2[B-](F)(F)F)=CC1 | 107.6 ± 1.0 | +70.8 ± 1.1 |  |


CCC1COCNS1

| product | barrier (kcal/mol) | reaction energy (kcal/mol) | kind |
|---|---|---|---|
| CCC1COC[NH+]1[S-] | 62.0 ± 2.1 | +18.4 ± 0.6 | [1,2] shift of a group |
| C=NSC(CC)CO | 64.3 ± 0.6 | +10.6 ± 0.6 |  |
| C=C(CC)SNCO | 80.1 ± 0.6 | +9.8 ± 0.6 |  |